[1,5] shift of a group, calculated reaction energy (gas phase, no zero-point energy; closed-shell steps only; from a machine-learned potential)

(reaction energy; eV)
CC1=C=NCC1=O → C/C(C#N)=C1/CO1: -1.34 ± 0.02
C=C=C1C/C1=C/CCl → C=CC1=C(C(=C)Cl)C1: -0.60 ± 0.03
CB(C#C/N=C1/CN1)CN → C=C1N=C=C(B(C)CN)N1: -0.19 ± 0.09
COC(OC)=C(C)/C=N/N → COC(=O)/C(C)=C\N(C)N: -1.00 ± 0.03
C#CC(C(=O)F)=C1CC1 → C=C1CC=C=C1C(=O)F: 0.45 ± 0.09
CC1=C(N)/C(=N\O)C(O)O1 → CC(=O)/C(N)=C1\C(O)N1O: 1.34 ± 0.03
C/C=C(S)/C(C)=C(/C)C(C)F → C/C=C(C)\C(C)=C(\S)C(C)F: -0.05 ± 0.03
C/C(C#CN)=C/CO → C=CC(C)=C=C(N)O: -0.30 ± 0.02
C[N+](=O)CCC(=O)[O-] → COC(=O)CCN=O: -0.73 ± 0.02
COC(CS(C)=O)(OC)SC → CO[S+](C)CC([O-])(OC)SC: 1.35 ± 0.03
C#C/C(C)=C(/C)C(C)=O → CC=C=C(C)C(C)=C=O: 0.11 ± 0.02
CC1(O)CC(=S)N=N1 → CC1=NN=C(SO)C1: 0.10 ± 0.02